Computed reactions and their energies (electronic energies, gas phase; products apart; closed-shell steps only; machine-learned potential)

reaction, reaction energy (eV)
CC1SC=C1Cl>>C/C=C(\Cl)C=S,-0.15 ± 0.02
CC1SC=C1Cl>>CC1=[S+][CH-]C1Cl,1.89 ± 0.02
COC(=C=S)C=C(C)C>>COC1=CC(C)(C)C1=S,-0.37 ± 0.03
COC(=C=S)C=C(C)C>>C=[O+]/C(C=C(C)C)=C/[S-],1.07 ± 0.09
CC1=COC(=C=CF)OC1>>C=C(C)C=O.O=C=C=CF,0.04 ± 0.03
CC1=COC(=C=CF)OC1>>CC1=CC2(OC1)O/C2=C\F,-0.21 ± 0.03
CC1=COC(=C=CF)OC1>>CC1=CO[C@@]2(/C=C/F)O[C@@H]12,-0.72 ± 0.03
CC1=COC(=C=CF)OC1>>C/C(C=O)=C/OC=C=CF,0.01 ± 0.03
C=C1C(O)CON1C>>CN1OC[C@@H]2O[C@@]21C,0.27 ± 0.02
C=C1C(O)CON1C>>C=NC(=C)C(O)CO,-1.12 ± 0.02
C=C1C(O)CON1C>>C=C1C=CON1C.O,0.18 ± 0.02
C=C1C(O)CON1C>>CN1OCC=C1CO,0.12 ± 0.02